Calculated barriers (gas phase, no zero-point energy; ±0.6 kcal/mol)

# C=NC(C)(C)SC(C)Cl
1. CC(=S)Cl.CN=C(C)C; barrier 39.9 kcal/mol
2. CC(C)=NCCl.CC=S; barrier 40.1 kcal/mol
3. C=CSC(C)(C)N=C.Cl; barrier 40.2 kcal/mol  (loss of hydrogen chloride)
4. C=NC(=C)C.CC(S)Cl; barrier 48.6 kcal/mol

# CN1C[C@H]2C=N[C@@H]1C2
1. C1=CN=CC1.C=NC; barrier 39.5 kcal/mol  (retro-[4+2] cycloaddition)
2. C/N=C/C1CC=NC1; barrier 55.9 kcal/mol
3. [C-]#[N+]C1CCCN1C; barrier 72.8 kcal/mol